[1,2] shift of a group, calculated barrier and reaction energy (electronic energies, gas phase; closed-shell steps only)

(barrier, reaction energy; eV)
N#C/C=C/[SiH3-][OH+][O-] | N#C/C=C/[SiH3-]OO | 0.22 ± 0.02 | -1.12 ± 0.02
CS(=O)C1=CC([O-])(F)C=CC1=O | CS(=O)C1=C([O-])C=CC(=O)C1F | 0.24 ± 0.04 | -0.20 ± 0.04
CS(=O)C1=CC([O-])(F)C=CC1=O | CS(=O)C1=CC(=O)C(F)C=C1[O-] | 0.26 ± 0.04 | -0.01 ± 0.04
C=CC(C)(C(=O)Cl)[Si]1=C(C)O1 | C=C[C@](C)(C(=O)Cl)[C@@]1(C)[O+]=[Si-]1 | 1.12 ± 0.03 | -0.60 ± 0.03
CC[C@]1(N=O)O[C@@H]1C | CCC1=[N+]([O-])C(C)O1 | 1.47 ± 0.03 | -0.27 ± 0.02
C=NC[SiH](C)C | C=[N+]([CH2-])[SiH](C)C | 1.53 ± 0.02 | 0.86 ± 0.02
O=C=C1CCN1 | [O-]C1=C=[NH+]CC1 | 1.73 ± 0.02 | -0.33 ± 0.02
N[C@H](O)/C=C(\Br)[C@@H](S)Cl | NC(O)/C=C(\Br)[CH-][SH+]Cl | 1.92 ± 0.03 | 1.20 ± 0.03
C#CP(CS)CBr | C#CP(=C)(Br)CS | 2.21 ± 0.02 | 0.49 ± 0.02
C=C1NCC(C)C2=C1NO2 | C=C1NC[C@H](C)[C@@]12[C]ON2 | 2.88 ± 0.03 | 1.42 ± 0.03
C[C@H]1CC(=S)[C@]1(C)[SiH3] | C[C@H]1CS[C][C@]1(C)[SiH3] | 2.92 ± 0.09 | 1.06 ± 0.02
CC(C)(F)C(C)(O)SCN | C[C-]([S+](O)CN)C(C)(C)F | 3.47 ± 0.03 | 1.92 ± 0.03